[1,4] hydrogen shift, calculated barrier and reaction energy (electronic energies, gas phase; closed-shell steps only; machine-learned potential)

barrier, reaction energy in kcal/mol
CC(=C=NS)C#CO → CC(C#CO)C#[N+][S-]: 42.5 ± 0.6, -6.0 ± 0.6
C#C/C(=C/F)OC → C#C[C-](CF)[O+]=C: 58.8 ± 0.5, 38.2 ± 0.5
CC(=O)C(=O)C1CS1 → C/C([O-])=C(\O)C1C=[S+]1: 66.3 ± 2.1, 58.9 ± 2.1
SNC#CC1CSN1 → [S-][NH+]=C=CC1CSN1: 42.5 ± 0.6, 4.2 ± 0.6
C#CC(=C)[O-] → [C-]#CC(=C)O: 51.9 ± 0.2, 14.2 ± 0.2
C#CC(=C)[O-] → [C-]#CC(C)=O: 63.6 ± 0.2, 0.9 ± 0.2